Calculated reaction path (electronic energies, gas phase; ±0.8 kcal/mol)

C=C[O-].COP(=O)(OC)OC → C=COP([O-])(OC)(OC)OC (addition)

23
reactant, positions in Å
C 1.74 -0.12 -0.61
O 0.89 -1.16 -1.15
P -0.06 -1.98 -0.20
O 0.55 -2.47 1.03
O -1.38 -1.15 -0.03
C -1.43 -0.07 0.93
O -0.54 -3.14 -1.16
C -1.16 -2.81 -2.40
H 1.17 0.79 -0.44
H 2.20 -0.48 0.31
H 2.51 0.04 -1.36
H -2.48 0.13 1.11
H -0.95 -0.39 1.86
H -0.93 0.82 0.53
H -1.41 -3.75 -2.89
H -2.06 -2.23 -2.23
H -0.47 -2.24 -3.03
C 0.79 3.94 1.90
C 0.66 2.75 1.25
O 0.19 2.50 0.08
H 0.48 4.88 1.45
H 1.21 3.95 2.90
H 1.02 1.87 1.84

23
transition state, 8.2 kcal/mol above the reactant
C 2.06 0.28 -1.21
O 0.85 -0.45 -1.39
P -0.01 -1.01 -0.16
O 0.61 -1.50 1.07
O -1.51 -0.46 -0.20
C -2.09 0.30 0.86
O -0.41 -2.39 -0.95
C -1.04 -2.34 -2.21
H 1.86 1.34 -1.20
H 2.54 0.01 -0.27
H 2.70 0.00 -2.05
H -3.15 0.04 0.86
H -1.65 0.03 1.81
H -1.95 1.36 0.69
H -1.21 -3.37 -2.53
H -2.00 -1.81 -2.16
H -0.41 -1.84 -2.95
C 0.98 2.56 2.24
C 0.82 1.32 1.69
O 0.33 1.06 0.52
H 0.69 3.45 1.71
H 1.40 2.65 3.23
H 1.13 0.45 2.29

23
product, 7.5 kcal/mol relative to the reactant
C 2.01 0.40 -1.24
O 0.89 -0.46 -1.34
P 0.01 -0.94 -0.06
O 0.61 -1.58 1.13
O -1.55 -0.48 -0.13
C -2.16 0.38 0.80
O -0.40 -2.33 -0.91
C -1.02 -2.27 -2.16
H 1.71 1.44 -1.22
H 2.59 0.19 -0.34
H 2.62 0.19 -2.12
H -3.23 0.18 0.75
H -1.81 0.19 1.82
H -1.96 1.43 0.57
H -1.20 -3.29 -2.49
H -1.98 -1.74 -2.12
H -0.38 -1.77 -2.90
C 1.09 2.34 2.21
C 0.87 1.09 1.74
O 0.31 0.84 0.57
H 0.81 3.22 1.65
H 1.56 2.46 3.18
H 1.15 0.22 2.32

Bond lengths, start to saddle to product (Å; atoms in order): P3–O20 4.50, 2.20, 1.92


C=C(S)[C@@H](N)CN[C@@H](C)N → C=C(S)C(N)C/N=C\C.N (loss of ammonia)

25
reactant, positions in Å
C -2.08 -2.73 0.79
C -1.21 -1.74 1.00
S -1.11 -1.02 2.61
C -0.22 -1.24 -0.05
N -0.10 -2.08 -1.23
C -0.58 0.17 -0.54
N -0.29 1.24 0.41
C 0.91 2.01 0.15
C 2.15 1.13 0.15
N 0.77 2.82 -1.07
H -2.11 -3.26 -0.15
H -2.78 -3.03 1.55
H -0.60 0.15 2.17
H 0.76 -1.20 0.43
H -0.97 -2.09 -1.75
H 0.09 -3.04 -0.96
H -0.05 0.31 -1.49
H -1.65 0.19 -0.78
H -1.06 1.89 0.42
H 1.00 2.73 0.97
H 2.12 0.40 -0.66
H 3.04 1.74 0.02
H 2.24 0.59 1.10
H 1.49 3.53 -1.11
H 0.90 2.24 -1.90

25
transition state, 55.2 kcal/mol above the reactant
C -2.01 -2.77 1.06
C -1.23 -1.69 1.13
S -1.24 -0.68 2.58
C -0.26 -1.27 0.04
N -0.16 -2.19 -1.09
C -0.63 0.12 -0.53
N -0.34 1.26 0.33
C 1.00 1.77 0.24
C 2.17 0.93 -0.21
N 0.69 2.92 -0.79
H -1.97 -3.44 0.21
H -2.70 -3.01 1.86
H -0.83 0.44 1.88
H 0.73 -1.20 0.49
H -1.04 -2.23 -1.58
H 0.04 -3.13 -0.76
H -0.15 0.18 -1.52
H -1.70 0.13 -0.72
H -0.38 2.55 -0.50
H 1.25 2.31 1.15
H 1.96 0.37 -1.12
H 3.05 1.55 -0.37
H 2.41 0.21 0.57
H 1.02 3.86 -0.56
H 0.95 2.68 -1.74

25
product, 8.4 kcal/mol relative to the reactant
C -2.37 -2.79 0.94
C -1.52 -1.78 1.17
S -1.76 -0.80 2.62
C -0.33 -1.46 0.29
N -0.11 -2.39 -0.81
C -0.43 -0.04 -0.31
N 0.06 0.98 0.62
C 1.30 1.26 0.61
C 2.39 0.71 -0.26
N 0.75 3.70 -1.48
H -2.22 -3.46 0.11
H -3.21 -2.97 1.59
H -1.10 0.29 2.18
H 0.56 -1.48 0.92
H -0.89 -2.37 -1.45
H -0.04 -3.33 -0.45
H 0.12 -0.04 -1.25
H -1.47 0.19 -0.52
H 0.09 3.22 -0.88
H 1.61 2.03 1.32
H 2.12 -0.22 -0.74
H 2.63 1.45 -1.02
H 3.28 0.55 0.34
H 0.85 4.63 -1.11
H 0.32 3.79 -2.39

Bond lengths, start to saddle to product (Å; atoms in order): N7–H19 1.01, 1.54, 2.69; C8–N10 1.47, 1.57, 3.25; N10–H19 2.53, 1.17, 1.01